Isomers, calculated energies in kcal/mol (gas phase, electronic energies; best shapes found; from a machine-learned potential, ±0.6 kcal/mol)

| isomer | energy |
|---|---|
| C/N=C/C(O)O[SiH2]Cl | 0.0 |
| CN1[SiH2]O[C@@H](O)[C@@H]1Cl | 6.1 |
| C/N=C(\Cl)C(O)O[SiH3] | 36.6 |
| CN/C(Cl)=C(\O)O[SiH3] | 43.2 |
| CN/C(Cl)=C(/O)O[SiH3] | 46.7 |